Isomers, calculated energies in kcal/mol (electronic energies, gas phase; best shapes found; ±0.8 kcal/mol)

C[C@@H]1CC[C@H]2CC(=N1)S[C@@H]2C  0.0
C[C@@H]1C[C@H]2C(=N1)C[C@H]2[C@@H](C)S  13.3
[C-]#[N+][C@H](C)CC[C@H]1CS[C@@H]1C  15.7
C[C@@H]1CC[C@H]([C@@H](C)S)C=C=N1  24.2